[1,3] hydrogen shift, calculated (gas phase, electronic energies; closed-shell steps only; machine-learned potential)

(reaction energy, barrier; eV)
S=CN=S>>S=C=NS  -1.41 ± 0.09  1.69 ± 0.09
C=C(C=O)/C=C(\O)CCC>>C=C(C=O)CC(=O)CCC  -0.17 ± 0.02  2.78 ± 0.02
C=C1CC(N)(OC)N=C1C>>C=C1CC(N)(OC)NC1=C  +0.40 ± 0.03  3.19 ± 0.03
CN/C=C(/N)F>>CNCC(=N)F  -0.37 ± 0.02  2.81 ± 0.02
CCC(=C\Cl)/N=C/N>>CC/C(=C\Cl)NC=N  +0.09 ± 0.02  2.04 ± 0.02
C=CCC[C@@]1(N)C[C@H]1C>>C=CCCC1([NH3+])C[C-]1C  +3.18 ± 0.03  3.22 ± 0.03
C=C1COCN=C1O>>C=C1COCNC1=O  -0.29 ± 0.02  1.60 ± 0.02
CCN(C)/C(C)=C(/F)Cl>>C=C([C-](F)Cl)[NH+](C)CC  +2.17 ± 0.03  2.89 ± 0.03
C/N=C(\C)N(OC)C(C)=O>>C=C(O)N(OC)/C(C)=N/C  +0.99 ± 0.03  3.03 ± 0.03
OC(=[OH+])COc1ccccc1>>O=C([OH2+])COc1ccccc1  +0.93 ± 0.02  2.39 ± 0.02
C#CC(C)=C=C(O)C(C)(C)C>>C#C/C(C)=C/C(=O)C(C)(C)C  -1.04 ± 0.02  2.66 ± 0.02
C=C(N)N(S)CC(C)Br>>C=C([NH-])[NH+](S)CC(C)Br  +1.86 ± 0.03  2.38 ± 0.03
C[C@@H]1/C(=C\F)S[C@@](C)(S)N1C>>CC1/C(=C\F)SC(C)([S-])[NH+]1C  +0.62 ± 0.03  1.28 ± 0.03
O=C1CC(Cl)(Cl)ON1>>OC1=NOC(Cl)(Cl)C1  +0.14 ± 0.02  2.32 ± 0.02
OC(=[OH+])Cc1ccccc1>>O/C([OH2+])=C\c1ccccc1  +2.01 ± 0.02  3.49 ± 0.02
O=C1CCNC1>>OC1=CNCC1  +0.54 ± 0.02  3.40 ± 0.02
COC(N)(F)C(=O)C(C)C>>COC(N)(F)C(O)=C(C)C  +0.34 ± 0.03  3.26 ± 0.03
[SiH3]C1C=CN1>>[SiH2-]C1CC=[NH+]1  +1.72 ± 0.02  2.37 ± 0.02
OC(=[OH+])Cc1ccc(F)cc1>>O/C([OH2+])=C\c1ccc(F)cc1  +1.96 ± 0.03  3.46 ± 0.03
C=CC([O-])(CF)OC>>C=CC(O)([CH-]F)OC  +1.50 ± 0.02  1.97 ± 0.02
C=C(N)/C(F)=C/CNN>>[CH-]=C([NH3+])/C(F)=C/CNN  +3.08 ± 0.03  3.38 ± 0.03
COC/C(N)=C(/C)O>>CO/C=C(\[NH3+])[C-](C)O  +2.78 ± 0.03  3.54 ± 0.02
C[C@@H]1C=C(O)[C@H](F)N=N1>>CC1=NNC(F)C(O)=C1  -0.90 ± 0.03  3.88 ± 0.04
[SiH3]C1C=CN1>>[SiH2-]C1C=C[NH2+]1  +1.93 ± 0.02  2.32 ± 0.02
CN1CC(=O)C(=S)C1=O>>CN1C=C(O)C(=S)C1=O  +0.06 ± 0.03  3.44 ± 0.03